Loss of hydrogen bromide: 12 computed examples (electronic energies, gas phase; products apart; closed-shell steps only; ±0.6 kcal/mol)

(reaction energy, barrier; kcal/mol)
CCC1(Br)CCN1C>>Br.CCC1=CCN1C  30.5  28.0
CC(O)(Br)/C=C/C#N>>Br.CC(=O)/C=C/C#N  9.1  29.6
NCC[C@]1(F)N[C@]1(P)Br>>Br.NCCC1(F)N=C1P  20.4  33.3
CC(=O)CC(O)Br>>Br.CC(=O)CC=O  16.9  33.5
O=C(O)CCC(=O)CC(O)Br>>Br.O=CCC(=O)CCC(=O)O  15.8  33.6
CC(=O)CC(O)Br>>Br.CC(=O)/C=C/O  19.5  43.3
CCC(C)=C=CBr>>Br.C#C/C(C)=C\C  16.6  46.5
CCC(C)=C=CBr>>Br.C#CC(=C)CC  19.7  47.4
C#C[C@H]1CC[C@](F)(Br)C1>>Br.C#CC1CC=C(F)C1  21.1  47.6
C[C@H](S[C@]1(Br)CC=N1)P(C)Cl>>Br.CC(SC1=CC=N1)P(C)Cl  47.2  50.5
C#C[C@H]1CC[C@](F)(Br)C1>>Br.C#CC1C=C(F)CC1  21.5  51.8
C/C=C(\Br)C1CSC1>>Br.CC=C=C1CSC1  33.5  64.9